Computed reactions and their energies (electronic energies, gas phase; products apart; closed-shell steps only; from a machine-learned potential, ±0.019 eV)

**O=Cc1c(O)co[nH]oc1Br**
→ O=CC1=C(Br)ONOCC1=O: ΔE = -0.23 eV  ([1,3] hydrogen shift)
→ O=C=CONO/C(Br)=C/C=O: ΔE = +1.13 eV

**CN(C)[SiH2]C=O**
→ C[N+](C)([SiH2-])C=O: ΔE = +1.13 eV  ([1,2] shift of a group)
→ CN(C)[SiH3].[C-]#[O+]: ΔE = -0.05 eV  (loss of carbon monoxide)
→ C=O.C[N+](C)=[SiH-]: ΔE = +1.35 eV  (loss of formaldehyde)
→ CN(C)[SiH]=C=O.[H][H]: ΔE = +1.55 eV  (loss of hydrogen)
→ CN(C)/[SiH]=C/O: ΔE = +1.12 eV  ([1,3] hydrogen shift)
→ CN1CC(=O)[SiH2]1.[H][H]: ΔE = +1.24 eV  (loss of hydrogen)
→ CN1CC(O)[SiH2]1: ΔE = +0.23 eV

**C=C(CC)/N=C(\Br)OC**
→ CCC1=NC(Br)(OC)C1: ΔE = +0.29 eV  (ring closure (ring of 4))
→ C=C(CC)N(C)C(=O)Br: ΔE = -0.74 eV  ([1,3] shift of a group)
→ CC/C(C)=N/C1(Br)CO1: ΔE = +0.47 eV
→ CO/C(Br)=N/C1(C)CC1: ΔE = +0.38 eV